Easiest reactions found, calculated (gas phase, no zero-point energy; products apart; machine-learned potential, ±9 kJ/mol)

# C=C(Br)C(C=N)OB(C)N=O
1. C#N.CB(N=O)O/C=C(\C)Br; Ea = 186 kJ/mol   ΔE = 23 kJ/mol  (loss of hydrogen cyanide)
2. Br.C=C=C(C=N)OB(C)N=O; Ea = 300 kJ/mol   ΔE = 117 kJ/mol  (loss of hydrogen bromide)
3. Br.C#CC(C=N)OB(C)N=O; Ea = 309 kJ/mol   ΔE = 144 kJ/mol  (loss of hydrogen bromide)
4. CB(N=O)O[C@@H]1C=N[C@@]1(C)Br; Ea = 378 kJ/mol   ΔE = 13 kJ/mol
5. CB(N=O)O[C@@H]1C=NC[C@@H]1Br; Ea = 386 kJ/mol   ΔE = -65 kJ/mol
6. C#N.C=C(Br)COB(C)N=O; Ea = 406 kJ/mol   ΔE = 31 kJ/mol  (loss of hydrogen cyanide)